Easiest reactions found, calculated (gas phase, no zero-point energy; reactants and products apart; closed-shell steps only)

Reactant: C[Si](C)(C)CN=C=N.c1c[nH]cn1
Product: C[Si](C)(C)CN(C#N)C1CNC=N1
Barrier: 41.2 ± 0.9 kcal/mol
Reaction energy: -4.4 ± 0.9 kcal/mol

Reactant: C[Si](C)(C)CN=C=N.c1c[nH]cn1
Product: C[Si](C)(C)CN=C=NC1N=CCN1
Barrier: 52.4 ± 0.9 kcal/mol
Reaction energy: +7.1 ± 0.9 kcal/mol

Reactant: C[Si](C)(C)CN=C=N.c1c[nH]cn1
Product: C[Si](C)(C)CNC(=N)C1N=C=CN1
Barrier: 89.0 ± 0.9 kcal/mol
Reaction energy: +51.4 ± 0.9 kcal/mol

---

Reactant: Br.O=C1C=C(C(F)(F)F)C(=O)N1
Product: O=C1NC(O)(Br)C=C1C(F)(F)F
Barrier: 15.3 ± 0.8 kcal/mol
Reaction energy: +1.7 ± 0.8 kcal/mol

Reactant: Br.O=C1C=C(C(F)(F)F)C(=O)N1
Product: O=C1C=C(C(F)(F)F)C(O)(Br)N1
Barrier: 24.7 ± 0.8 kcal/mol
Reaction energy: +3.5 ± 0.8 kcal/mol

Reactant: Br.O=C1C=C(C(F)(F)F)C(=O)N1
Product: O=C1NC(=O)[C@@H](C(F)(F)F)[C@@H]1Br
Barrier: 43.3 ± 0.9 kcal/mol
Reaction energy: -19.3 ± 0.8 kcal/mol

---

Reactant: CC#CCN=C=N.P
Product: CC#CC/N=C(/N)P
Barrier: 50.8 ± 0.6 kcal/mol
Reaction energy: -21.3 ± 0.6 kcal/mol

Reactant: CC#CCN=C=N.P
Product: C/C=C(/P)CN=C=N
Barrier: 51.1 ± 0.6 kcal/mol
Reaction energy: -35.6 ± 0.6 kcal/mol

---

Reactant: CNCC1=CCOC1
Product: C=CC(C=O)CNC
Barrier: 65.2 ± 2.1 kcal/mol
Reaction energy: +0.7 ± 0.6 kcal/mol

---

Reactant: C=CC/C=C(\N)[O-]
Product: C=CC/C=C(\[NH-])O
Barrier: 35.6 ± 0.5 kcal/mol
Reaction energy: +11.8 ± 0.5 kcal/mol

Reactant: C=CC/C=C(\N)[O-]
Product: C=[C-]CCC(N)=O
Barrier: 47.8 ± 0.5 kcal/mol
Reaction energy: +12.0 ± 0.5 kcal/mol

Reactant: C=CC/C=C(\N)[O-]
Product: C=CC/[C-]=C(\N)O
Barrier: 65.6 ± 0.5 kcal/mol
Reaction energy: +45.5 ± 0.5 kcal/mol

---

Reactant: CN=[N+]=[N-].O=C1C=CC(=O)N1
Product: CN1N=N[C@@H]2C(=O)NC(=O)[C@@H]21
Barrier: 15.1 ± 0.8 kcal/mol
Reaction energy: -24.9 ± 0.8 kcal/mol

---

Reactant: N=C=NCF
Product: C=NC(=N)F
Barrier: 53.6 ± 0.3 kcal/mol
Reaction energy: +1.0 ± 0.3 kcal/mol

Reactant: N=C=NCF
Product: C=NC#N.F
Barrier: 56.5 ± 0.4 kcal/mol
Reaction energy: +10.8 ± 0.3 kcal/mol

Reactant: N=C=NCF
Product: N=C/N=C/F
Barrier: 73.4 ± 0.3 kcal/mol
Reaction energy: +0.8 ± 0.3 kcal/mol

Reactant: N=C=NCF
Product: NC#[N+][CH-]F
Barrier: 76.2 ± 0.4 kcal/mol
Reaction energy: +25.6 ± 0.3 kcal/mol

Reactant: N=C=NCF
Product: N#C/N=C/F.[H][H]
Barrier: 77.1 ± 0.3 kcal/mol
Reaction energy: +26.9 ± 0.3 kcal/mol

Reactant: N=C=NCF
Product: N#CNCF
Barrier: 79.8 ± 0.3 kcal/mol
Reaction energy: -4.9 ± 0.3 kcal/mol

Reactant: N=C=NCF
Product: N#C/N=C\F.[H][H]
Barrier: 80.1 ± 0.3 kcal/mol
Reaction energy: +26.7 ± 0.3 kcal/mol

---

Reactant: CCC1=CC(=O)NC1=O.CS
Product: CCC1=CC(=O)NC1(O)SC
Barrier: 36.7 ± 0.8 kcal/mol
Reaction energy: -1.3 ± 0.8 kcal/mol

Reactant: CCC1=CC(=O)NC1=O.CS
Product: CCC1(SC)CC(=O)NC1=O
Barrier: 46.5 ± 0.8 kcal/mol
Reaction energy: -19.8 ± 0.8 kcal/mol

Reactant: CCC1=CC(=O)NC1=O.CS
Product: CC[C@@H]1C(=O)NC(=O)[C@H]1SC
Barrier: 47.9 ± 0.8 kcal/mol
Reaction energy: -21.2 ± 0.8 kcal/mol

---

Reactant: C=C1CC=C1O.CC(=O)/C=N/N
Product: C[C@@]1(/C=N/N)OCC2=C(O)[C@H]1C2
Barrier: 32.1 ± 0.9 kcal/mol
Reaction energy: +19.6 ± 0.8 kcal/mol

Reactant: C=C1CC=C1O.CC(=O)/C=N/N
Product: C=C1CC=C1OC(NN)C(C)=O
Barrier: 36.9 ± 0.9 kcal/mol
Reaction energy: -4.1 ± 0.8 kcal/mol

Reactant: C=C1CC=C1O.CC(=O)/C=N/N
Product: C=C1C=CC1(O)N(N)CC(C)=O
Barrier: 45.7 ± 1.0 kcal/mol
Reaction energy: -8.2 ± 0.8 kcal/mol

Reactant: C=C1CC=C1O.CC(=O)/C=N/N
Product: CC(=O)/C(=N/N)C1CC(C)=C1O
Barrier: 54.8 ± 0.9 kcal/mol
Reaction energy: -30.2 ± 0.8 kcal/mol

Reactant: C=C1CC=C1O.CC(=O)/C=N/N
Product: C=C1CC=C1O.CC(=O)CN=N
Barrier: 64.1 ± 0.9 kcal/mol
Reaction energy: +9.7 ± 0.9 kcal/mol

---

Reactant: C=[N+](C)[O-].O=C1C=C(C(F)F)C(=O)N1
Product: CN1C[C@@]2(C(F)F)C(=O)NC(=O)[C@H]2O1
Barrier: 6.0 ± 1.0 kcal/mol
Reaction energy: -34.9 ± 1.0 kcal/mol

Reactant: C=[N+](C)[O-].O=C1C=C(C(F)F)C(=O)N1
Product: C=[N+](C)OC(=O)/C=C(\C(=N)[O-])C(F)F
Barrier: 44.8 ± 1.0 kcal/mol
Reaction energy: +43.1 ± 1.0 kcal/mol

---

Reactant: O=C1C=C(c2cccs2)C(=O)N1.P
Product: O=C1C/C(=C2/SC=CC2P)C(=O)N1
Barrier: 31.2 ± 2.2 kcal/mol
Reaction energy: -8.9 ± 0.9 kcal/mol

Reactant: O=C1C=C(c2cccs2)C(=O)N1.P
Product: O=C1NC(=O)[C@@H](c2cccs2)[C@@H]1P
Barrier: 40.5 ± 0.9 kcal/mol
Reaction energy: -19.0 ± 0.9 kcal/mol

Reactant: O=C1C=C(c2cccs2)C(=O)N1.P
Product: O=C1C=C(c2cccs2)C(O)(P)N1
Barrier: 46.9 ± 2.2 kcal/mol
Reaction energy: -0.4 ± 0.9 kcal/mol

Reactant: O=C1C=C(c2cccs2)C(=O)N1.P
Product: NC(=O)C(P)C(=C=O)c1cccs1
Barrier: 55.8 ± 0.9 kcal/mol
Reaction energy: +10.7 ± 0.9 kcal/mol

---

Reactant: C[C@@]1(N)C[C@@H](N)P1O
Product: CC(N)(CC=N)PO
Barrier: 50.7 ± 0.6 kcal/mol
Reaction energy: +4.8 ± 0.6 kcal/mol

Reactant: C[C@@]1(N)C[C@@H](N)P1O
Product: CC(=N)P(O)C(C)N
Barrier: 89.3 ± 0.6 kcal/mol
Reaction energy: -4.7 ± 0.6 kcal/mol

Reactant: C[C@@]1(N)C[C@@H](N)P1O
Product: CC(C)(N)P(O)C=N
Barrier: 96.3 ± 0.6 kcal/mol
Reaction energy: -0.6 ± 0.6 kcal/mol